Lowest calculated barriers found (electronic energies, gas phase; reactants and products apart)

{
  "reactant": "CBOC(C)C(=O)CN",
  "reactions_kj_mol": [
    {
      "product": "CB1O[C@H](C)[C@H](CN)O1",
      "barrier": 121,
      "reaction_energy": -188,
      "error": 3
    },
    {
      "product": "C/C=C(\\O)CN.CB=O",
      "barrier": 255,
      "reaction_energy": -11,
      "error": 3
    },
    {
      "product": "C=CC(=O)CN.CBO",
      "barrier": 292,
      "reaction_energy": 59,
      "error": 3
    },
    {
      "product": "CBO/C(C)=C(/O)CN",
      "barrier": 304,
      "reaction_energy": 52,
      "error": 3,
      "type": "[1,3] hydrogen shift"
    },
    {
      "product": "CB=O.CCC(=O)CN",
      "barrier": 333,
      "reaction_energy": -46,
      "error": 3
    }
  ]
}

{
  "reactant": "N=C1CCN1N.NN1C=CC1O",
  "reactions_kj_mol": [
    {
      "product": "N=C1CCN1N[C@H]1C[C@@H](O)N1N",
      "barrier": 142,
      "reaction_energy": -140,
      "error": 4,
      "type": "addition"
    },
    {
      "product": "NN1CC=C1N[C@H]1CN(N)[C@@H]1O",
      "barrier": 225,
      "reaction_energy": -38,
      "error": 4,
      "type": "addition"
    }
  ]
}

{
  "reactant": "C[C@H]1OC(=C=O)[C@@H]2O[C@H]12",
  "reactions_kj_mol": [
    {
      "product": "CC1OC(=C=O)CC1=O",
      "barrier": 170,
      "reaction_energy": -102,
      "error": 9
    },
    {
      "product": "C=C[C@H]1O[C@H]1C(=O)C=O",
      "barrier": 203,
      "reaction_energy": -27,
      "error": 2
    },
    {
      "product": "C=C[C@H]1O[C@H]1C(O)=C=O",
      "barrier": 272,
      "reaction_energy": 46,
      "error": 2
    },
    {
      "product": "CC1CC(=O)C(=C=O)O1",
      "barrier": 273,
      "reaction_energy": -134,
      "error": 9
    },
    {
      "product": "C/C=C/C1OC(=O)C1=O",
      "barrier": 281,
      "reaction_energy": -144,
      "error": 9
    },
    {
      "product": "CC(=O)C1=COC=CO1",
      "barrier": 359,
      "reaction_energy": -93,
      "error": 2
    }
  ]
}

{
  "reactant": "C#C/C(=C\\C=C)CCC=N",
  "reactions_kj_mol": [
    {
      "product": "N=CCCC1=C=CCC=C1",
      "barrier": 167,
      "reaction_energy": 50,
      "error": 3,
      "type": "ring closure (ring of 6)"
    },
    {
      "product": "C#CC1(CC=C)CCC=N1",
      "barrier": 360,
      "reaction_energy": -32,
      "error": 3
    },
    {
      "product": "C=CCC1=C=CN=CCC1",
      "barrier": 369,
      "reaction_energy": 32,
      "error": 3
    }
  ]
}